Easiest reactions found, calculated (electronic energies, gas phase; products apart; machine-learned potential, ±3 kJ/mol)

Reactions of COC1(OC(=O)F)CCC1=O
→ COC1(C(=O)OC(=O)F)CC1: Ea = 162 kJ/mol, ΔE +7 kJ/mol
→ COC1=CCC1=O.O=C(O)F: Ea = 164 kJ/mol, ΔE +69 kJ/mol
→ COC(=O)CCC(=O)C(=O)F: Ea = 229 kJ/mol, ΔE -101 kJ/mol
→ C=C(OC)OC(=O)F.C=C=O: Ea = 247 kJ/mol, ΔE +104 kJ/mol
→ COC(=O)CCC(=O)F.[C-]#[O+]: Ea = 333 kJ/mol, ΔE -119 kJ/mol
→ CO[C@]1(OC(=O)F)C[C@@H]1C=O: Ea = 338 kJ/mol, ΔE +44 kJ/mol
→ CO.O=C(F)OC1=CCC1=O: Ea = 339 kJ/mol, ΔE +105 kJ/mol